Easiest reactions found, calculated (gas phase, no zero-point energy; reactants and products apart; closed-shell steps only)

From CC/C(C)=C/F.N=NC1=CC1

| product | barrier (kcal/mol) | reaction energy (kcal/mol) | kind |
|---|---|---|---|
| CC[C@@]1(C)[C@H](F)NN=C2C[C@H]21 | 25.1 ± 0.8 | -55.0 ± 0.8 | [4+2] cycloaddition |
| C/C=C(\C)C(F)C1(N=N)CC1 | 25.6 ± 0.8 | -55.6 ± 0.8 | addition |
| CC[C@@]1(C)[C@@H]2CC2=NN[C@@H]1F | 27.0 ± 0.8 | -53.5 ± 0.8 | [4+2] cycloaddition |

---

From C[C@@H]1C[C@](C)(C(=O)O)C1(C)C

| product | barrier (kcal/mol) | reaction energy (kcal/mol) | kind |
|---|---|---|---|
| C=C(C)C(C)CC(C)=C(O)O | 51.8 ± 0.5 | 23.9 ± 0.5 |  |
| C[C@@H]1C[C@@H](C)C1(C)C.O=C=O | 74.1 ± 0.4 | -1.9 ± 0.5 | loss of carbon dioxide |

---

From Cl/C=C1\CN1.N#C[C@@H]1O[C@@H]1F

| product | barrier (kcal/mol) | reaction energy (kcal/mol) | kind |
|---|---|---|---|
| N=C([C@@H](Cl)C1=NC1)[C@@H]1O[C@@H]1F | 21.8 ± 0.8 | -17.6 ± 0.8 | addition |
| N=C([C@H](Cl)C1=CN1)[C@@H]1O[C@@H]1F | 45.9 ± 0.8 | 13.5 ± 0.8 | addition |

---

From C1N[C@@H]2P[C@@H]2O1.CC(=O)C(C)C

| product | barrier (kcal/mol) | reaction energy (kcal/mol) | kind |
|---|---|---|---|
| CC(C)[C@H](C)OP1[C@@H]2OCN[C@@H]21 | 54.7 ± 0.9 | -20.1 ± 0.8 | addition |

---

From CC[SiH](OC)C(C)=S

| product | barrier (kcal/mol) | reaction energy (kcal/mol) | kind |
|---|---|---|---|
| CC[Si@@]1(OC)S[C@@H]1C | 45.9 ± 0.6 | -18.5 ± 0.6 |  |
| CC[Si@@]1(OC)S[C@H]1C | 47.8 ± 0.6 | -20.7 ± 0.6 |  |
| C=C(S)[SiH](CC)OC | 57.9 ± 0.6 | -0.7 ± 0.6 | [1,3] hydrogen shift |
| CO[Si@@H]1CC[C@]1(C)S | 74.2 ± 0.6 | 3.8 ± 0.6 |  |
| C=O.CC[SiH2]C(C)=S | 76.4 ± 0.6 | 49.7 ± 0.6 | loss of formaldehyde |
| C/C=[SiH]/C(C)=S.CO | 78.0 ± 0.6 | 73.8 ± 0.6 | loss of methanol |

---

From CC(N=C=CN)(OO)SS

| product | barrier (kcal/mol) | reaction energy (kcal/mol) | kind |
|---|---|---|---|
| CC(/N=C/C=[NH2+])(OO)S[S-] | 25.0 ± 0.7 | -3.2 ± 0.8 | [1,5] hydrogen shift |
| CC1(OO)N=C(CN)SS1 | 41.2 ± 0.7 | -35.8 ± 0.7 |  |

---

From C=NSC1CCCC(=O)S1

| product | barrier (kcal/mol) | reaction energy (kcal/mol) | kind |
|---|---|---|---|
| C1=C2OCNSC(CC1)S2 | 46.5 ± 0.7 | 14.9 ± 0.7 |  |
| C=NS/C=C/CCC(=O)S | 63.2 ± 0.7 | 18.3 ± 0.7 |  |
| C=NSC(=S)CCCC=O | 64.9 ± 0.7 | 19.0 ± 0.7 |  |
| C=NS/C=C/CCC(O)=S | 66.4 ± 0.7 | 20.1 ± 0.7 |  |
| C=NSC(S)CCC=C=O | 69.1 ± 0.7 | 28.7 ± 0.7 |  |

---

From COC(C)=C=C(Br)CN=O

| product | barrier (kcal/mol) | reaction energy (kcal/mol) | kind |
|---|---|---|---|
| C=C(Br)/C(N=O)=C(/C)OC | 32.2 ± 0.8 | -16.3 ± 0.7 | [1,3] shift of a group |
| Br.C=C(C#CCN=O)OC | 36.3 ± 0.8 | 21.4 ± 0.8 | loss of hydrogen bromide |
| COC(C)=C=C(Br)/C=[NH+]\[O-] | 45.5 ± 0.7 | -8.7 ± 0.7 | [1,2] hydrogen shift |
| CO/C(C)=C1\ON=CC1Br | 55.4 ± 0.7 | -39.2 ± 0.7 |  |

---

From C=N/N=C(/C#CC)CF

| product | barrier (kcal/mol) | reaction energy (kcal/mol) | kind |
|---|---|---|---|
| CC#CC(=C\F)/N=N/C | 67.0 ± 2.1 | 5.3 ± 0.6 | [1,5] hydrogen shift |

---

From C/N=C1\N=C=CC1C

| product | barrier (kcal/mol) | reaction energy (kcal/mol) | kind |
|---|---|---|---|
| C/C=C\C#N.[C-]#[N+]C | 10.4 ± 2.1 | -42.6 ± 2.1 | retro-[4+1] cycloaddition |
| CNC1=C(C)C=C=N1 | 63.5 ± 2.1 | -10.1 ± 2.1 | [1,3] hydrogen shift |
| C=NC1=NC=CC1C | 68.7 ± 2.1 | -62.2 ± 2.1 | [1,5] hydrogen shift |

---

From C=C(CO)[C@@]1(S)C=CC[C@@H]1C

| product | barrier (kcal/mol) | reaction energy (kcal/mol) | kind |
|---|---|---|---|
| C=C(CO)C1=CC=CC1C.S | 43.0 ± 0.8 | 10.4 ± 0.8 | loss of hydrogen sulfide |
| C=C1CO[C@H]2CC[C@H](C)[C@@]12S | 55.6 ± 0.8 | -12.9 ± 0.8 |  |
| C[C@H]1C=C[C@@H]2C[C@@H](CO)[C@@]21S | 63.1 ± 0.8 | -1.5 ± 0.8 |  |
| C=C1CO[C@H]2C[C@H](C)[C@]1(S)C2 | 67.1 ± 0.8 | -10.6 ± 0.8 |  |
| C=C(CO)C(=S)/C=C\CCC | 70.8 ± 0.8 | 9.4 ± 0.8 |  |

---

From C=COC(Cl)(/C=C/C)OC=O

| product | barrier (kcal/mol) | reaction energy (kcal/mol) | kind |
|---|---|---|---|
| CC(/C=C(/Cl)OC=O)CC=O | 32.9 ± 0.8 | -14.8 ± 0.8 | [3,3] sigmatropic shift |
| C=CO/C(Cl)=C\C(C)OC=O | 35.8 ± 0.8 | -3.7 ± 0.8 | [3,3] sigmatropic shift |
| CC(/C=C(\Cl)OC=O)CC=O | 37.5 ± 0.8 | -15.4 ± 0.8 | [3,3] sigmatropic shift |
| C=COC(Cl)=C=CC.O=CO | 48.8 ± 0.8 | 28.4 ± 0.8 | loss of formic acid |
| C=CO/C(Cl)=C\CC.O=C=O | 48.9 ± 0.8 | -20.2 ± 0.8 | loss of carbon dioxide |
| CC=C=C(Cl)OC=O.CC=O | 61.7 ± 0.8 | 23.1 ± 0.8 | loss of acetaldehyde |